Hydrogen transfer between molecules: 7 computed examples (gas phase, no zero-point energy; relative to separate molecules; products in contact; closed-shell steps only; from a machine-learned potential)

barrier, reaction energy in kcal/mol
- CN1N=C(N)S1.N=NC1=NS1 → CN1N=C([NH-])S1.[NH2+]=NC1=NS1: 29.8 ± 0.8, 13.7 ± 0.8
- C=CN(C)C.COC(=O)/C=C/S → CC=[N+](C)C.COC(=O)/C=C/[S-]: 8.7 ± 0.8, 2.2 ± 0.8
- CN(C)C.COC(=O)/C=C/[N+](=O)[O-] → COC(=O)C=C=[N+]([O-])[O-].C[NH+](C)C: 22.6 ± 0.9, 22.2 ± 0.9
- CN(C)C.COC(=O)/C=C/C(N)=O → COC([O-])=C=CC(N)=O.C[NH+](C)C: 33.2 ± 0.9, 30.9 ± 0.9
- COC(=O)/C=C/[N+](=O)[O-].Cl → COC(=O)/C=C/[N+](=O)O.[Cl-]: 30.7 ± 0.7, 29.4 ± 0.7
- C=C/C=C/C(=O)OC.NO → C/C=C\C=C(/[O-])OC.[NH2+]=O: 40.6 ± 2.1, 25.8 ± 2.1
- COC(=O)/C=C/P(C)C.NO → CO/C([O-])=C/CP(C)C.[NH2+]=O: 47.3 ± 0.8, 34.9 ± 2.1